Calculated reaction energies (gas phase, electronic energies; reactants and products apart; from a machine-learned potential, ±0.8 kcal/mol)

C=CC1CC1=O.FC1C=CSC1
- C=C[C@@H]1C(=O)C[C@@H]2[C@H]1SC[C@@H]2F: reaction energy -65.4 kcal/mol
- C=CC1=C(O[C@@H]2C[C@@H](F)CS2)C1: reaction energy 0.3 kcal/mol  (addition)
- C[C@@H]([C@@H]1C=C(F)CS1)[C@H]1CC1=O: reaction energy -25.2 kcal/mol  (addition)
- C=C[C@@H]1C=C1O[C@@H]1C[C@@H](F)CS1: reaction energy 4.2 kcal/mol  (addition)

CCN(C)F.FC1C=C1S
- CCN(C)SC1=CC1F.F: reaction energy -38.9 kcal/mol